Loss of methanol, calculated (electronic energies, gas phase; products apart; closed-shell steps only)

barrier, reaction energy in kcal/mol
CO[C@@H]1C[C@H](SC)[C@H](C)N1 → CO.CS[C@H]1CC=N[C@H]1C: 51.6 ± 0.7, +12.3 ± 0.7
COCNC(=O)CN → C=NC(=O)CN.CO: 57.9 ± 0.6, +30.2 ± 0.6
COCNC(=O)C(N)C#N → C=NC(=O)C(N)C#N.CO: 52.9 ± 0.7, +30.4 ± 0.7
CON(C)C(C)Cl → C/N=C(/C)Cl.CO: 60.4 ± 0.5, -21.7 ± 0.5
CCCCCCC(C)OC → C/C=C/CCCCC.CO: 71.5 ± 0.4, +16.1 ± 0.4
CNC(=O)C(N)COC → C=C(N)C(=O)NC.CO: 69.6 ± 0.6, +11.8 ± 0.6
CNC1C=CCN(OC)C1 → CNC1C=CC=NC1.CO: 56.6 ± 0.7, -19.6 ± 0.7
COCNC(=O)C(N)[Si](C)(C)C → C=NC(=O)C(N)[Si](C)(C)C.CO: 58.4 ± 0.8, +30.2 ± 0.8
NC(=O)CNC(=O)C(N)CO → CO.N=CC(=O)NCC(N)=O: 111.5 ± 0.8, +26.0 ± 0.8
C=CC(NN)(OC)ON → C=C/C(=N/N)ON.CO: 54.1 ± 0.6, +8.2 ± 0.6
C=CN(C)C(C)(C)OC → C=CN(C)C(=C)C.CO: 53.2 ± 0.6, +13.6 ± 0.6
CNN(C)CO → C=NNC.CO: 94.0 ± 0.5, +17.0 ± 0.4